Computed reactions, easiest found (gas phase, electronic energies; products apart; closed-shell steps only; from a machine-learned potential)

reaction, barrier, reaction energy (kJ/mol)
C=CC(N)(C#N)SC>>C/C=C(/N)C#N.C=S  159 ± 2  81 ± 2
C=CC(N)(C#N)SC>>C=CC(=N)C#N.CS  200 ± 9  65 ± 2
C=CC(N)(C#N)SC>>C=CC(N)=C=N.C=S  227 ± 2  209 ± 2
C[C@H]1C[C@H](F)[C@H](O)[C@H]1N>>C[C@H]1C=C[C@H](O)[C@H]1N.F  250 ± 3  60 ± 3
C[C@H]1C[C@H](F)[C@H](O)[C@H]1N>>C[C@@H]1[C@H](N)[C@@H](O)C[C@H]1F  317 ± 3  6 ± 3
C[C@H]1C[C@H](F)[C@H](O)[C@H]1N>>C[C@H](CN)C[C@H](F)C=O  374 ± 3  49 ± 3
C[C@H]1C[C@H](F)[C@H](O)[C@H]1N>>C/C=C(\N)[C@@H](O)[C@H](C)F  377 ± 9  34 ± 3
C[C@H]1C[C@H](F)[C@H](O)[C@H]1N>>C[C@H]1C[C@H](F)[C@@H](N)[C@@H]1O  377 ± 3  0 ± 3
NSC[SiH]1C=CC(CO)=C1>>NSC[Si]1=CC=C(CO)C1  177 ± 3  79 ± 3
NSC[SiH]1C=CC(CO)=C1>>NSC[Si]1=CC(CO)=CC1  183 ± 3  88 ± 3
NSC[SiH]1C=CC(CO)=C1>>N.OCC1=C[SiH](C=S)C=C1  226 ± 3  59 ± 3
NSC[SiH]1C=CC(CO)=C1>>NSCC1C=C(CO)C=[SiH]1  243 ± 3  122 ± 3
NSC[SiH]1C=CC(CO)=C1>>OC[C@]12C=C[Si@H](CSN1)C2  336 ± 3  -43 ± 3
NSC[SiH]1C=CC(CO)=C1>>NSC[Si@H]1C=C2CO[C@@H]2C1  347 ± 3  83 ± 3
NSC[SiH]1C=CC(CO)=C1>>C=O.NSC[SiH]1C=CC=C1  395 ± 3  93 ± 3